Loss of hydrogen: 10 computed examples (gas phase, no zero-point energy; closed-shell steps only)

barrier in kJ/mol
N#CC1CNS/C(=C/S)N1 → N#CC1CNSC(C=S)=N1.[H][H]: 259 ± 3
S=C/C=C1/CN1 → S=C=CC1=NC1.[H][H]: 275 ± 2
C[SiH](N)/N=C/S → C[SiH](N)N=C=S.[H][H]: 295 ± 2
CCCOC(N)N → CCCOC(=N)N.[H][H]: 335 ± 2
CCCC[SiH2]O → C[C@H]1CC[Si@H]1O.[H][H]: 344 ± 2
N[SiH2]CF → N=[SiH]CF.[H][H]: 348 ± 1
CC(O)CS → CC(=O)CS.[H][H]: 381 ± 1
CCCC[SiH2]O → CC[C@H]1C[Si@@H]1O.[H][H]: 385 ± 2
CC/C(Br)=C(/N)F → C/C=C(/Br)C(=N)F.[H][H]: 401 ± 2
CCCC[SiH2]O → C/C=C\C[SiH2]O.[H][H]: 504 ± 2